Isomers by computed energy, eV (gas phase, electronic energies; best shapes found; ±0.03 eV)

isomer,energy
Cn1nc2c(n1)CC=C2,0.00
C/N=N\C12C=CCC1=N2,3.59
C=NN1[C@@]23C=CC[C@@]12N3,3.80